Calculated reactions, lowest barriers found (gas phase, no zero-point energy; reactants and products apart)

Reactant: C=CC(S)C=S.CC(=N)SCO
Product: C=C(N[C@H](C)[C@H](S)C=S)SCO
Barrier: 48.6 ± 0.8 kcal/mol
Reaction energy: -11.7 ± 0.8 kcal/mol

Reactant: CCCC[C@H]1C[C@H]2C=C2O1
Product: C=CCCCC.O=C1C=C1
Barrier: 25.5 ± 0.4 kcal/mol
Reaction energy: -6.3 ± 0.4 kcal/mol

Reactant: CCCC[C@H]1C[C@H]2C=C2O1
Product: C=C1C=CC(CCCC)O1
Barrier: 54.5 ± 0.5 kcal/mol
Reaction energy: -65.9 ± 0.4 kcal/mol

Reactant: CC/C(C)=C/OCCNS
Product: CC/C(C)=C/OCC[NH2+][S-]
Barrier: 45.4 ± 0.7 kcal/mol
Reaction energy: 9.4 ± 0.7 kcal/mol